Computed reactions and their energies (gas phase, no zero-point energy; products apart; closed-shell steps only; from a machine-learned potential, ±0.6 kcal/mol)

Reactions of C[C@@H](NN)[C@@H](N)NP
1. CC(/C=N/P)NN.N; ΔE = +17 kcal/mol
2. CC(C=N)NN.NP; ΔE = +18 kcal/mol
3. CC(=N)C(N)NP.N; ΔE = -14 kcal/mol